Calculated reaction path (gas phase, no zero-point energy; from a machine-learned potential, ±0.6 kcal/mol)

C=C=C(CN)C(Cl)OC → C=C/C(=C\Cl)CN.C=O (loss of formaldehyde)

Start (Å)
C -1.5 0.6 2.2
C -0.6 0.5 1.2
C 0.3 0.3 0.3
C 1.4 -0.7 0.4
N 1.3 -1.6 1.5
C 0.5 1.2 -0.9
Cl -0.7 2.6 -0.9
O 0.4 0.5 -2.1
C -0.8 -0.2 -2.3
H -2.5 0.0 2.1
H -1.4 1.2 3.0
H 1.4 -1.3 -0.5
H 2.4 -0.2 0.5
H 0.5 -2.2 1.5
H 1.3 -1.1 2.4
H 1.4 1.7 -0.9
H -1.6 0.4 -2.3
H -0.6 -0.7 -3.2
H -0.9 -1.0 -1.5

Saddle point (Å), 49.3 kcal/mol above the start
C -1.8 -0.4 1.3
C -0.9 -0.1 0.4
C 0.5 0.4 0.3
C 1.6 -0.6 0.6
N 1.7 -1.0 2.0
C 0.6 1.4 -0.7
Cl -0.5 2.7 -0.7
O 0.2 0.5 -2.1
C -1.0 0.1 -2.2
H -2.7 -0.9 1.0
H -1.6 -0.2 2.4
H 1.6 -1.4 -0.1
H 2.5 -0.0 0.3
H 0.9 -1.6 2.2
H 1.7 -0.2 2.6
H 1.6 1.7 -1.0
H -1.8 0.8 -2.3
H -1.1 -0.9 -2.6
H -1.2 -0.3 -0.8

Product (Å), -2.7 kcal/mol from the start
C -1.9 -0.1 1.4
C -0.9 -0.5 0.7
C 0.3 0.3 0.4
C 1.6 -0.5 0.2
N 2.0 -1.2 1.5
C 0.4 1.6 0.1
Cl -1.0 2.7 0.1
O -0.1 -0.9 -2.7
C -0.7 0.2 -2.6
H -2.8 -0.8 1.5
H -2.0 0.9 1.8
H 1.5 -1.2 -0.5
H 2.4 0.2 -0.1
H 1.3 -1.9 1.7
H 2.1 -0.6 2.2
H 1.3 2.1 -0.1
H -0.4 1.1 -3.0
H -1.7 0.2 -2.1
H -0.8 -1.5 0.3

Bond lengths, start to saddle to product (Å; atoms in order): C6–O8 1.38, 1.70, 3.77; C9–H19 1.09, 1.47, 3.35; C2–H19 3.08, 1.26, 1.09


C[C@@H]1C=C(O)[C@@]1(C)C#N → C/C=C/C(O)=C(\C)C#N (ring opening)

Start (Å)
C 0.2 1.5 1.3
C 0.5 0.1 0.9
C 1.7 -0.1 -0.1
C 0.9 -0.7 -1.0
O 0.9 -1.3 -2.2
C -0.4 -0.6 -0.1
C -1.5 0.2 -0.7
C -0.9 -1.9 0.3
N -1.3 -2.9 0.7
H 1.0 1.9 2.0
H 0.1 2.2 0.5
H -0.8 1.5 1.9
H 0.7 -0.5 1.8
H 2.7 0.2 -0.1
H 1.8 -1.2 -2.5
H -2.3 0.4 0.0
H -2.0 -0.3 -1.5
H -1.2 1.2 -1.1

Saddle point (Å), 33.0 kcal/mol above the start
C 0.4 1.8 1.4
C 0.7 0.4 0.9
C 1.4 0.2 -0.3
C 0.8 -0.9 -0.9
O 1.1 -1.8 -1.8
C -0.6 -0.9 -0.3
C -1.6 0.2 -0.6
C -1.1 -2.2 -0.0
N -1.6 -3.2 0.3
H 1.1 2.0 2.3
H 0.5 2.5 0.7
H -0.6 1.8 1.8
H 0.6 -0.4 1.6
H 2.3 0.7 -0.7
H 2.1 -1.9 -1.8
H -2.3 0.3 0.2
H -2.2 -0.1 -1.5
H -1.1 1.1 -0.9

Product (Å), -8.4 kcal/mol from the start
C 1.3 2.3 1.2
C 0.7 1.0 0.8
C 0.9 0.3 -0.3
C 0.4 -1.0 -0.6
O 1.3 -1.9 -1.1
C -0.9 -1.4 -0.6
C -2.0 -0.5 -0.2
C -1.2 -2.7 -0.9
N -1.6 -3.8 -1.1
H 1.9 2.3 2.1
H 1.9 2.7 0.4
H 0.5 3.0 1.4
H 0.1 0.5 1.6
H 1.6 0.8 -1.1
H 2.2 -1.6 -0.9
H -2.5 -0.7 0.8
H -2.8 -0.6 -0.9
H -1.7 0.6 -0.2

Bond lengths, start to saddle to product (Å; atoms in order): C2–C6 1.59, 2.21, 3.17